[1,5] hydrogen shift, calculated barrier and reaction energy (electronic energies, gas phase; closed-shell steps only; from a machine-learned potential, ±0.6 kcal/mol)

(barrier, reaction energy; kcal/mol)
- CC1=C(C)C(Br)=C(F)C1 → C=C1CC(F)C(Br)=C1C: 71.4, -3.5
- C/C(S)=C(/N)NCS → CC(S)/C(N)=[NH+]/C[S-]: 25.6, 6.0
- C=C=C(OC)C(=S)CC → C#C/C(OC)=C(\S)CC: 32.4, 3.5
- C=C=C(OC)C(=S)CC → C#C/C(OC)=C(/S)CC: 59.7, 2.1
- CC(=S)/C=C(/CO)PO → C/C(S)=C/C(CO)=P\O: 15.9, -6.7
- O=c1o[nH]cc1F → Oc1oncc1F: 109.2, 1.7
- NCC1CCC1=[OH+] → [NH3+]CC1CC=C1O: 4.9, -11.8
- C=C(C)C(=C/O)/C(=C\C)NN → C=C(C)/C(C=O)=C(/CC)NN: 19.4, -9.2
- NC(N)=CC=O → N=C(N)/C=C\O: 6.3, 3.0
- CC1=NC(=O)[C@@H]1[C@H](N)[C@@H](C)N → C=C1N=C(O)[C@@H]1[C@H](N)[C@@H](C)N: 96.4, 13.2